Isomers, calculated energies in kcal/mol (gas phase, no zero-point energy; best shapes found; ±0.6 kcal/mol)

| isomer | energy |
|---|---|
| CC(=O)C(F)C(C)=O | 0 |
| CC(=O)O/C(C)=C\F | 4 |
| C=C(O)O/C(C)=C\F | 30 |